Easiest reactions found, calculated (electronic energies, gas phase; products apart; closed-shell steps only)

From CC(C[SiH3])OCN

| product | reaction energy (kcal/mol) | barrier (kcal/mol) | kind |
|---|---|---|---|
| C=CC.NCO[SiH3] | -4.1 ± 0.5 | 37.8 ± 0.5 | loss of propene |
| C=N.CC(O)C[SiH3] | +19.2 ± 0.5 | 60.3 ± 0.5 |  |
| C/C=C/[SiH3].NCO | +16.6 ± 0.5 | 64.0 ± 0.5 |  |
| C=CC[SiH3].NCO | +18.5 ± 0.5 | 69.2 ± 0.5 |  |
| COC(C)C[SiH2]N | -23.1 ± 0.5 | 78.8 ± 0.6 |  |
| CC([SiH3])COCN | +4.0 ± 0.5 | 91.7 ± 0.5 |  |

---

From CB(O)/C(S)=C(/C)NF

| product | reaction energy (kcal/mol) | barrier (kcal/mol) | kind |
|---|---|---|---|
| CC(=N)C(=[SH+])[B-](C)(O)F | -40.5 ± 0.7 | 14.9 ± 0.7 | [1,4] shift of a group |

---

From CC[C@@H]1[SiH2]CC[C@@]1(C)S

| product | reaction energy (kcal/mol) | barrier (kcal/mol) | kind |
|---|---|---|---|
| CCC[SiH2]CCC(C)=S | +11.7 ± 0.6 | 70.1 ± 0.6 |  |
| C.CCC1[SiH2]CCC1=S | +15.3 ± 0.6 | 87.0 ± 2.1 | loss of methane |

---

From C=C/C(=C(/C)N)N(C)CC

| product | reaction energy (kcal/mol) | barrier (kcal/mol) | kind |
|---|---|---|---|
| C/C=C(\C(C)=N)N(C)CC | -5.6 ± 0.7 | 30.4 ± 0.7 | [1,5] hydrogen shift |
| C/C(N)=C1/C(C)CCN1C | -17.0 ± 0.7 | 81.1 ± 2.1 |  |